Loss of ketene, calculated (gas phase, electronic energies; products apart; closed-shell steps only)

(barrier, reaction energy; kcal/mol)
CC(=O)OC(=S)CS → C=C=O.O=C(S)CS: 36.5 ± 0.6, 24.1 ± 0.6
C=C(O)OC(=C)C(=O)O → C=C=O.CC(=O)C(=O)O: 36.8 ± 0.4, -0.4 ± 0.4
CCC#CC(=O)OC(C)=O → C=C=O.CCC#CC(=O)O: 38.6 ± 0.4, 25.3 ± 0.4
C=C(N)C(=O)OC(C)=O → C=C(N)C(=O)O.C=C=O: 39.1 ± 0.6, 25.6 ± 0.6
C#COC(=C)/C=C/C → C#C/C=C/C.C=C=O: 44.2 ± 0.3, -1.6 ± 0.4
C=C(O)OC(=C)C(=O)O → C=C(O)C(=O)O.C=C=O: 47.2 ± 0.4, 5.2 ± 0.4
CC(=O)C(C=N)B(N)O → C=C=O.N/C=C/B(N)O: 47.9 ± 0.6, 30.3 ± 0.6
CC[SiH2]C(=O)CF → C=C=O.CC[SiH2]F: 50.3 ± 0.5, -28.7 ± 0.5
CC(=O)C(Cl)(Br)N=N → C=C=O.N/N=C(\Cl)Br: 51.2 ± 0.6, 15.2 ± 0.6
C=CO[Si](C)(N)C(C)(F)F → C=C=O.C[SiH](N)C(C)(F)F: 70.6 ± 0.7, 48.0 ± 0.7
C=C(OC)OCCC → C=C=O.CCCOC: 73.2 ± 0.3, 13.5 ± 0.3
CC(=O)C(C)(C)CS → C=C=O.CC(C)CS: 89.5 ± 0.6, 28.1 ± 0.6